Calculated reactions, lowest barriers found (gas phase, no zero-point energy; relative to separate molecules; products apart, ions in contact; ±0.03 eV)

From C[C@]1(Br)C[C@@H](O)O[C@@H]([SiH3])C1
- Br.C=C1C[C@@H](O)O[C@@H]([SiH3])C1: Ea = 2.34 eV   energy change 0.94 eV  (loss of hydrogen bromide)
- C[C@](Br)(CC=O)C[C@@H](O)[SiH3]: Ea = 2.60 eV   energy change 0.59 eV
- C[C@H]1C[C@@H](O)O[C@@H]([SiH3])[C@H]1Br: Ea = 2.61 eV   energy change 0.05 eV
- C[C@@]1(Br)CC[SiH2]O[C@H](O)C1: Ea = 3.26 eV   energy change -1.65 eV
- C[C@](Br)(/C=C/O)C[C@@H](O)[SiH3]: Ea = 3.38 eV   energy change 0.85 eV
- CC(Br)(/C=C/[SiH3])CC(O)O: Ea = 3.40 eV   energy change 0.36 eV
- CC(C)(Br)CC([SiH3])OC=O: Ea = 3.86 eV   energy change -0.09 eV

From BC(=C)CC(=C)N
- B[C@@]12CC[C@@]1(N)C2: Ea = 1.56 eV   energy change 0.32 eV

From NC[C@@H](CO)C[C@@H](O)Cl
- [Cl-].[NH3+]CC(CO)CC=O: Ea = 0.45 eV   energy change 0.01 eV  (loss of chloride)
- Cl.NCC(CO)CC=O: Ea = 1.26 eV   energy change 0.50 eV  (loss of hydrogen chloride)
- C=C(CO)CC(O)Cl.N: Ea = 2.99 eV   energy change 0.55 eV  (loss of ammonia)
- C=C(CN)CC(O)Cl.O: Ea = 3.10 eV   energy change 0.56 eV  (loss of water)
- NCC(/C=C/Cl)CO.O: Ea = 3.50 eV   energy change 0.87 eV  (loss of water)
- CC(CN)CO.O=CCl: Ea = 4.14 eV   energy change 0.62 eV
- C=O.NCCCC(O)Cl: Ea = 4.16 eV   energy change 0.94 eV  (loss of formaldehyde)

From C[C@@H]1C[Si@H]1S.F[C@@]12C[C@@H]1C2=S
- C[C@@H]1C[Si@H]1S[C@]1(S)[C@H]2C[C@]21F: Ea = 1.38 eV   energy change -0.55 eV  (addition)